Loss of formaldehyde: 4 computed examples (gas phase, electronic energies; products apart; closed-shell steps only; ±0.6 kcal/mol)

barrier, reaction energy in kcal/mol
C=C=C(NC)C(CO)CCC | C=C/C(=C/CCC)NC.C=O | 33.4 | 7.8
C=C(CN)C(=C=O)OC | C=O.CC(=C=C=O)CN | 59.3 | 12.0
C[C@H]1CS[C@H](C)[C@@H]1C=O | C=O.CC1=CC(C)SC1 | 74.6 | 26.7
COC(C)(C#N)NN | C=O.CC(=C=N)NN | 57.5 | 40.1